Computed barriers and reaction energies (gas phase, no zero-point energy; relative to the pair in contact; products in contact; closed-shell steps only; ±3 kJ/mol)

COC([CH2:1]CCl)=[O:2].O=[N+:4]=[O:3] → CO/C(=[CH:1]\CCl)[O:2][N+:4](=O)[OH:3] (addition): broken C1–H5; formed O2–N4, H5–O3; barrier 245 kJ/mol, ΔE = +200 kJ/mol

NC(COC([CH3:1])=[O:2])=[O:3].O=[N+:4]=O → [NH2+]=C(COC(=[CH2:1])[O:2][N+:4](=O)[O-])[OH:3] (addition): broken C1–H5; formed O2–N4, O3–H5; barrier 227 kJ/mol, ΔE = +111 kJ/mol

O=[C:1](CC1CC1)[O:2][CH3:3].O=[N+:4]=O → O=[NH+:4][O-].[O+]#[C:1]CC1CC1.[O:2]=[CH2:3] (loss of formaldehyde): broken C1–O2, C3–H5; formed H5–N4; barrier 135 kJ/mol, ΔE = -47 kJ/mol